Calculated reactions (gas phase, electronic energies; relative to separate molecules; ±0.6 kcal/mol)

reaction, barrier (kcal/mol)
CCOC(=S)C[N+](=O)[O-]>>C=C(OCC)SON=O,54
CCOC(=S)C[N+](=O)[O-]>>CCOC(=S)CON=O,66
CCOC(=S)C[N+](=O)[O-]>>C=[N+]([O-])OC(=S)OCC,68
CCOC(=S)C[N+](=O)[O-]>>C=[N+]([O-])OCC.O=C=S,70
CNC.O=C(O)CCO>>CN(C)C(=O)CCO.O,37
CNC.O=C(O)CCO>>CN(C)C(O)(O)CCO,41
O=CCC(=S)OCCl>>O=CCC(=O)SCCl,52
O=CCC(=S)OCCl>>O=C/C=C(/S)OCCl,55
O=CCC(=S)OCCl>>O=C/C=C(\S)OCCl,56
O=CCC(=S)OCCl>>S=C1CC(Cl)OCO1,64
O=CCC(=S)OCCl>>OC1C=C(OCCl)S1,66
O=CCC(=S)OCCl>>O/C=C/C(=S)OCCl,72
O=CCC(=S)OCCl>>O=CC=C=S.OCCl,74
O=CCC(=S)OCCl>>O=CCC=S.O=CCl,75